Substituent effects on [R]C=CC(=O)OC (loss of formaldehyde), calculated (gas phase, no zero-point energy; closed-shell steps only; lowest routes found; machine-learned potential)

R = bromo: COC(=O)/C=C\Br → C=O.O=C=CCBr

barrier, kJ/mol
COC(=O)/C=C\Br → C=O.O=C=CCBr: 271 ± 2
COC(=O)/C=C\F → C=O.O=C=CCF: 272 ± 2
COC(=O)/C=C\Cl → C=O.O=C=CCCl: 278 ± 2
COC(=O)/C=C\CCO → C=O.O=C=CCCCO: 286 ± 2
C=CC(=O)OC → C=O.CC=C=O: 289 ± 1
COC/C=C\C(=O)OC → C=O.COCCC=C=O: 292 ± 2
COC(=O)/C=C\[SiH3] → C=O.O=C=CC[SiH3]: 295 ± 2
COC(=O)/C=C\SC → C=O.CSCC=C=O: 302 ± 2
COC(=O)/C=C\S → C=O.O=C=CCS: 313 ± 2